Lowest calculated barriers found (electronic energies, gas phase; products apart; closed-shell steps only; from a machine-learned potential)

Reactant: C=CC(=C)N(C)CC
Product: CCN(C)C1=CCC1
Barrier: 1.86 ± 0.02 eV
Reaction energy: 0.23 ± 0.02 eV

Reactant: C=CC(=C)N(C)CC
Product: C=C.C=C/C(C)=N/C
Barrier: 2.51 ± 0.03 eV
Reaction energy: 0.72 ± 0.03 eV

Reactant: C=CC(=C)N(C)CC
Product: C=CN(C)C(=C)CC
Barrier: 2.82 ± 0.02 eV
Reaction energy: -0.17 ± 0.02 eV

Reactant: C=CC(=C)N(C)CC
Product: C=C[C-](C)[N+](=C)CC
Barrier: 3.21 ± 0.09 eV
Reaction energy: 0.89 ± 0.02 eV

Reactant: C=CC(=C)N(C)CC
Product: C/C=N\C.C=C=CC
Barrier: 3.36 ± 0.02 eV
Reaction energy: 1.31 ± 0.02 eV

Reactant: C=CC(=C)N(C)CC
Product: C=C1C(C)CCN1C
Barrier: 4.00 ± 0.03 eV
Reaction energy: -0.90 ± 0.02 eV

Reactant: C=CC(=C)N(C)CC
Product: C=C1[C@@H](C)[C@@H](C)N1C
Barrier: 4.00 ± 0.03 eV
Reaction energy: -0.12 ± 0.02 eV

Reactant: CP(C)c1ccc(S)[nH]1
Product: CP(C)C1=C[C@@H]2S[C@@H]2N1
Barrier: 1.99 ± 0.03 eV
Reaction energy: 0.84 ± 0.03 eV

Reactant: CP(C)c1ccc(S)[nH]1
Product: CP(C)C1=NC(S)C=C1
Barrier: 2.29 ± 0.03 eV
Reaction energy: 0.75 ± 0.03 eV

Reactant: CP(C)c1ccc(S)[nH]1
Product: CP(C)C1=CC=C([S-])[NH2+]1
Barrier: 2.49 ± 0.03 eV
Reaction energy: 1.47 ± 0.03 eV

Reactant: CSC1CC(C)=CS1
Product: CS[C@@H]1C[C@@]1(C)C=S
Barrier: 2.40 ± 0.09 eV
Reaction energy: 0.98 ± 0.03 eV

Reactant: CSC1CC(C)=CS1
Product: CS.Cc1ccsc1
Barrier: 2.49 ± 0.02 eV
Reaction energy: 0.16 ± 0.02 eV

Reactant: CSC1CC(C)=CS1
Product: CSC1C=C(C)[CH-][SH+]1
Barrier: 2.81 ± 0.02 eV
Reaction energy: 2.39 ± 0.02 eV

Reactant: CSC1CC(C)=CS1
Product: CSC/C=C(/C)C=S
Barrier: 2.93 ± 0.03 eV
Reaction energy: 0.74 ± 0.02 eV

Reactant: CSC1CC(C)=CS1
Product: CC1(C)[CH-][S+]2SC2C1
Barrier: 3.25 ± 0.02 eV
Reaction energy: 1.07 ± 0.02 eV

Reactant: CC1=[NH+]C(C(C)(C)C)C(=O)O1
Product: CC(=O)/[NH+]=C\C(=O)C(C)(C)C
Barrier: 2.42 ± 0.03 eV
Reaction energy: 1.45 ± 0.03 eV

Reactant: CC1=[NH+]C(C(C)(C)C)C(=O)O1
Product: C/C(O)=N/C(C#[O+])C(C)(C)C
Barrier: 4.71 ± 0.03 eV
Reaction energy: 1.48 ± 0.03 eV

Reactant: C[C@@H]1[C@H]2C[C@](O)(C[SiH2]2)[C@H]1O
Product: CC1=C[C@@]2(O)C[SiH2][C@@H]1C2.O
Barrier: 3.06 ± 0.03 eV
Reaction energy: 0.51 ± 0.03 eV

Reactant: C[C@@H]1[C@H]2C[C@](O)(C[SiH2]2)[C@H]1O
Product: C[SiH2][C@@H]1CC(=O)[C@@H](O)[C@@H]1C
Barrier: 3.35 ± 0.03 eV
Reaction energy: -0.06 ± 0.03 eV

Reactant: C[C@@H]1[C@H]2C[C@](O)(C[SiH2]2)[C@H]1O
Product: C[C@H]1[C@H](O)C(=O)C[SiH2][C@@H]1C
Barrier: 3.36 ± 0.03 eV
Reaction energy: -0.27 ± 0.03 eV

Reactant: C[C@@H]1[C@H]2C[C@](O)(C[SiH2]2)[C@H]1O
Product: CC[C@H]1C[C@@](O)(C=O)C[SiH2]1
Barrier: 3.57 ± 0.03 eV
Reaction energy: 0.16 ± 0.03 eV

Reactant: C[C@@H]1[C@H]2C[C@](O)(C[SiH2]2)[C@H]1O
Product: C=C1C[C@H]([C@@H](C)C=O)[SiH2]1.O
Barrier: 3.77 ± 0.03 eV
Reaction energy: 1.67 ± 0.03 eV

Reactant: C[C@@H]1[C@H]2C[C@](O)(C[SiH2]2)[C@H]1O
Product: C[C@@H](CO)[C@H]1CC(=O)C[SiH2]1
Barrier: 3.91 ± 0.03 eV
Reaction energy: 0.16 ± 0.03 eV

Reactant: CC/C(C)=N\OC=N
Product: C#N.CC/C(C)=[NH+]\[O-]
Barrier: 1.39 ± 0.02 eV
Reaction energy: 0.92 ± 0.03 eV

Reactant: CC/C(C)=N\OC=N
Product: C=C(CC)NOC=N
Barrier: 3.02 ± 0.03 eV
Reaction energy: 0.60 ± 0.02 eV

Reactant: CC/C(C)=N\OC=N
Product: C/C=C(/C)N=O.C=N
Barrier: 3.70 ± 0.02 eV
Reaction energy: 1.86 ± 0.02 eV

Reactant: CS/C(S[SiH2]S)=C(\C)F
Product: C/[S+]=C(\S[SiH2][S-])C(C)F
Barrier: 1.07 ± 0.03 eV
Reaction energy: 0.79 ± 0.03 eV

Reactant: CS/C(S[SiH2]S)=C(\C)F
Product: CS[C@@H]1S[SiH2]S[C@]1(C)F
Barrier: 2.01 ± 0.03 eV
Reaction energy: -0.56 ± 0.03 eV

Reactant: CS/C(S[SiH2]S)=C(\C)F
Product: C.C=C(F)C(=S)S[SiH2]S
Barrier: 3.07 ± 0.03 eV
Reaction energy: 0.60 ± 0.03 eV

Reactant: COC(F)=C=NCBr
Product: C=N/C(Br)=C(/F)OC
Barrier: 1.72 ± 0.03 eV
Reaction energy: -0.81 ± 0.02 eV

Reactant: COC(F)=C=NCBr
Product: C=[O+][C-](F)/C=N\CBr
Barrier: 1.77 ± 0.02 eV
Reaction energy: 1.02 ± 0.09 eV

Reactant: COC(F)=C=NCBr
Product: C/C(=N/CBr)C(=O)F
Barrier: 1.97 ± 0.09 eV
Reaction energy: -2.23 ± 0.02 eV

Reactant: COC(F)=C=NCBr
Product: COC#C/N=C/Br.F
Barrier: 3.40 ± 0.03 eV
Reaction energy: 0.90 ± 0.02 eV